Calculated relative energies of isomers, kcal/mol (gas phase, no zero-point energy; best shapes found; ±0.3 kcal/mol)

isomer,energy
CCC(C)=N,0.0
CCCC=N,5.4
CC/C=C/N,7.2
CC/C=N/C,9.3
C/C=C/CN,10.9
C/C=C\CN,12.4
NCC1CC1,18.3
CCC1CN1,21.1
C=[NH+][CH-]CC,41.6